Isomers, calculated energies in kJ/mol (gas phase, electronic energies; best shapes found; ±2 kJ/mol)

| isomer | energy |
|---|---|
| COC(C)(C)C1(C)CCCO1 | 0 |
| COC(C)(C)C(C)CCC=O | 9 |
| COC(C)(C)/C(C)=C/CCO | 43 |
| C=C(OCCC)C(C)(C)OC | 59 |

---

| isomer | energy |
|---|---|
| CC[C@H](F)[C@](C)(P)C(=O)O | 0 |
| CC[C@H](F)[C@]1(C)PC1(O)O | 102 |
| CC[C@H](F)[C@@H](C)PO[C]O | 168 |

---

| isomer | energy |
|---|---|
| CC1=CSCC1(C)O | 0 |
| CC1=C(C)C(O)SC1 | 3 |
| C/C(C=O)=C(\C)CS | 52 |

---

| isomer | energy |
|---|---|
| NC1=PCCC1N=O | 0 |
| N=C(/C=N\O)P1CC1 | 29 |
| N[C@]1(/C=N/O)[C@H]2CP21 | 48 |
| N/C(=C\N=O)P1CC1 | 52 |
| [O-]/N=C/C1=PCC[NH2+]1 | 99 |
| C=C/P=C(/N)CN=O | 104 |
| NC(=C=NO)P1CC1 | 104 |